Lowest calculated barriers found (gas phase, no zero-point energy; relative to separate molecules; products apart, ions in contact; closed-shell steps only)

reaction, barrier, reaction energy (kJ/mol)
COC1CC1=O.Oc1n[nH]s[nH]o1>>CO[C@H]1C[C@]1(O)n1oc(O)n[nH]s1  110 ± 4  -114 ± 4
CN(CS)C1N=N1>>C[NH+](C[S-])C1N=N1  146 ± 2  +114 ± 2
CN(CS)C1N=N1>>CN1CSN2NC12  214 ± 9  +17 ± 2
C=C(N)C(C)(F)C(=S)C=O>>C[C@]1(F)[C@]2(N)CS[C@]12C=O  155 ± 9  +43 ± 3
C=C(N)C(C)(F)C(=S)C=O>>C[C@]1(F)C(=N)C[C@@H](O)C1=S  163 ± 3  -51 ± 3
C=C(N)C(C)(F)C(=S)C=O>>C=C1NS/C(=C\O)C1(C)F  204 ± 3  +18 ± 3
C=C(N)C(C)(F)C(=S)C=O>>C/C(F)=C(/N)COC=C=S  232 ± 3  +110 ± 3
C=C(N)C(C)(F)C(=S)C=O>>C/C(F)=C(\N)COC=C=S  232 ± 3  +119 ± 3
C=C(N)C(C)(F)C(=S)C=O>>C=C(N)C(=C)C(=S)C=O.F  237 ± 3  +52 ± 3
C=CCC(O)S.CN1[C@H]2C[C@]21N>>CN1[C@H]2C[C@]21NCCC[C@@H](O)S  263 ± 4  -61 ± 4
C=C(F)[C@]1(Br)CC[C@H](C)O1>>Br.C=C(F)C1=CCC(C)O1  120 ± 3  +74 ± 3
C=C(F)[C@]1(Br)CC[C@H](C)O1>>C=CCCC(O)(Br)C(=C)F  273 ± 3  +62 ± 3
C=C(F)[C@]1(Br)CC[C@H](C)O1>>C#C[C@]1(Br)CC[C@H](C)O1.F  341 ± 3  +125 ± 3
C=C(F)[C@]1(Br)CC[C@H](C)O1>>C=C(F)C1=CCC(C)[OH+]1.[Br-]  371 ± 3  +252 ± 3
C=C(F)[C@]1(Br)CC[C@H](C)O1>>C[C@]1(F)C[C@H]2CC[C@]1(Br)O2  423 ± 3  -51 ± 3
C[C@]12NC[C@@]1([C@@](C)(Cl)Br)O2>>C/C(Cl)=C1/CNC(C)(Br)O1  132 ± 3  -147 ± 3
C[C@]12NC[C@@]1([C@@](C)(Cl)Br)O2>>C/C(Br)=C1\CNC(C)(Cl)O1  145 ± 3  -138 ± 3
C[C@]12NC[C@@]1([C@@](C)(Cl)Br)O2>>CC1=NC[C@]1(O)[C@@](C)(Cl)Br  230 ± 3  -69 ± 3
C[C@]1(Cl)C(=O)S[C@]12CS2>>CC1(Cl)C(=O)[S+]=C1C[S-]  208 ± 9  +188 ± 9
O=C(F)C#C[N+]1=S2#CC12[O-]>>O=C(F)C#C/N=C(\[O-])C#[S+]  15 ± 3  -118 ± 3
O=C(F)C#C[N+]1=S2#CC12[O-]>>O=C(F)C#C/N=[S+]/C#C[O-]  28 ± 3  -89 ± 3
CCN(CO)C(C)O>>C=O.CCNC(C)O  163 ± 2  +77 ± 2
CCN(CO)C(C)O>>CC=O.CCNCO  169 ± 2  +61 ± 2
CCN/N=C(\C)NC>>CCNN/C(C)=N/C  206 ± 2  +8 ± 2
CCN/N=C(\C)NC>>C.C=N/N=C(\C)NC  364 ± 9  +39 ± 2
CCN/N=C(\C)NC>>C.CCNN=C=NC  414 ± 2  +116 ± 2
CC1=C(C)N(C)BCS1>>CC1=[N+](C)[BH-]=CSC1C  239 ± 3  +105 ± 3
CC1=C(C)N(C)BCS1>>C=C1[SH+]CBN(C)[C-]1C  349 ± 3  +322 ± 3
CC1=C(C)N(C)BCS1>>CC1=[S+]C[BH-]=NC1(C)C  350 ± 3  +188 ± 3
CC1=C(C)N(C)BCS1>>C/C=C(\C)N(C)BC=S  371 ± 9  +101 ± 3
CC1=C(C)N(C)BCS1>>C=C=C(C)N(C)BCS  378 ± 3  +157 ± 3
C=C(C)SOS.N=CC1(Cl)CO1>>C=C(C[C@H](N)[C@]1(Cl)CO1)SOS  121 ± 4  -89 ± 4